Calculated reactions (gas phase, no zero-point energy; reactants and products apart; closed-shell steps only)

CCC1[B:1](O)[N:2]1[CH2:3]N>>CCC([BH:1]O)/[N:2]=[CH:3]/N
broken B1–N2, C3–H4; formed B1–H4
activation energy 124 ± 2 kJ/mol, reaction energy -49 ± 2 kJ/mol

CC[CH:1]1B(O)[N:2]1C[NH2:3]>>CC[CH:1]1[B-](O)=[N:2]C[NH2+:3]1
broken C1–N2; formed C1–N3
activation energy 163 ± 3 kJ/mol, reaction energy -7 ± 3 kJ/mol

CC[CH:1]1N(CN)[B:2]1[OH:3]>>CC[CH2:1]N(CN)[B:2]=[O:3]
broken C1–B2, O3–H4; formed C1–H4
activation energy 227 ± 2 kJ/mol, reaction energy -115 ± 2 kJ/mol

CCC1[B:1]([OH:2])[N:3]1C[NH2:4]>>CCC([B:1]=[O:2])[NH:3]C[NH2:4]
broken B1–N3, O2–H5, N4–H6; formed N3–H6, N4–H5
activation energy 279 ± 2 kJ/mol, reaction energy -49 ± 2 kJ/mol

C=N/C(=C(\C)[CH2:2][Cl:3])[OH:1]>>C=NC(C(C)=[CH2:2])=[O:1].[ClH:3]
broken O1–H4, C2–Cl3; formed Cl3–H4
activation energy 84 ± 2 kJ/mol, reaction energy +17 ± 2 kJ/mol

O/C(N=[CH2:1])=C(\CCl)[CH3:2]>>O/C(=N/[CH3:1])C(CCl)=[CH2:2]
broken C2–H3; formed C1–H3
activation energy 143 ± 3 kJ/mol, reaction energy -18 ± 2 kJ/mol

C/[C:4](CCl)=C(\[N:2]=[CH2:1])[OH:3]>>C[C:4]1(CCl)C(=[O:3])[N:2]1[CH3:1]
broken O3–H5; formed C1–H5, N2–C4
activation energy 242 ± 3 kJ/mol, reaction energy +44 ± 2 kJ/mol

C=N/C([OH:1])=[C:2](\C)CCl>>C=NC(=[O:1])[CH:2](C)CCl
broken O1–H3; formed C2–H3
activation energy 269 ± 3 kJ/mol, reaction energy -50 ± 2 kJ/mol

C1=NC[C:2]([OH:1])([Cl:3])C1>>C1=NC[C:2](=[O:1])C1.[ClH:3]
broken O1–H4, C2–Cl3; formed Cl3–H4
activation energy 149 ± 2 kJ/mol, reaction energy +32 ± 2 kJ/mol

O[C:1]1([Cl:2])CN=C[CH2:3]1>>O[C:1]1=[CH:3]C=NC1.[ClH:2]
broken C1–Cl2, C3–H4; formed Cl2–H4
activation energy 177 ± 2 kJ/mol, reaction energy +54 ± 2 kJ/mol

O[C:1]1([Cl:2])CN=C[CH2:3]1>>O[C@@H:1]1CN=C[C@@H:3]1[Cl:2]
broken C1–Cl2, C3–H4; formed C1–H4, Cl2–C3
activation energy 284 ± 2 kJ/mol, reaction energy +18 ± 2 kJ/mol

Cl[C:2]1([OH:1])C[N:4]=C[CH2:3]1>>Cl[C:2](C[NH:4]C=[CH2:3])=[O:1]
broken O1–H5, C2–C3; formed N4–H5
activation energy 287 ± 2 kJ/mol, reaction energy +20 ± 2 kJ/mol

Cl[C:2]1([OH:1])CC=N[CH2:3]1>>Cl[C:2]1=[CH:3]N=CC1.[OH2:1]
broken O1–C2, C3–H4; formed O1–H4
activation energy 315 ± 2 kJ/mol, reaction energy +61 ± 2 kJ/mol

Cl[C:2]1([OH:1])CC=N[CH2:3]1>>Cl[C:2](C/C=N\[CH3:3])=[O:1]
broken O1–H4, C2–C3; formed C3–H4
activation energy 354 ± 2 kJ/mol, reaction energy +26 ± 2 kJ/mol

N/C(=C(\O)C[NH+:1]=O)[O-:2]>>N/C(=C(\O)C[N:1]=O)[OH:2]
broken N1–H3; formed O2–H3
activation energy 74 ± 9 kJ/mol, reaction energy -3 ± 9 kJ/mol

N/C([O-])=[C:1](\O)C[NH+:2]=O>>NC(=O)[CH:1](O)C[N:2]=O
broken N2–H3; formed C1–H3
activation energy 84 ± 9 kJ/mol, reaction energy -101 ± 9 kJ/mol

C[C:1]1(C#CN)CN[O:2]1>>C[C:1](=C=C=[NH2+])CN[O-:2]
broken C1–O2
activation energy 149 ± 9 kJ/mol, reaction energy +70 ± 2 kJ/mol

C[C:1]1(C#C[NH2:2])CN[O:3]1>>C[C:1](=C=C=[NH:2])CN[OH:3]
broken C1–O3, N2–H4; formed O3–H4
activation energy 210 ± 2 kJ/mol, reaction energy -36 ± 2 kJ/mol

C[C:1]1(C#[C:2]N)CN[O:3]1>>C[C:1]1=C=[C:2](N)[O:3]NC1
broken C1–O3; formed C2–O3
activation energy 213 ± 3 kJ/mol, reaction energy -30 ± 2 kJ/mol

CC1([C:1]#C[NH2:2])CNO1>>CC1([CH:1]=C=[NH:2])CNO1
broken N2–H3; formed C1–H3
activation energy 311 ± 2 kJ/mol, reaction energy -57 ± 2 kJ/mol

CC(O)(O)[C:3]#[CH:2].CCNS[CH2:1]S>>CCNS[CH:1](S)[C:3](C(C)(O)O)=[CH2:2]
broken C1–H4; formed C1–C3, H4–C2
activation energy 279 ± 9 kJ/mol, reaction energy -169 ± 4 kJ/mol